Computed reactions and barriers (gas phase, no zero-point energy; reactants and products apart; closed-shell steps only)

C/C=C(\O/[C:2](C)=[CH:3]/N)[PH2:1]>>C/C=C1\O[C@@H:2](C)[C@H:3](N)[PH:1]1
broken P1–H4; formed P1–C3, C2–H4
barrier 42 ± 1 kcal/mol, ΔE -21 ± 1 kcal/mol

C/C=[C:1](/[PH2:2])[O:3]/C(C)=[CH:4]/N>>CC(=[O:3])[CH2:4]N.CC=[C:1]=[PH:2]
broken C1–O3, P2–H5; formed C4–H5
barrier 45 ± 1 kcal/mol, ΔE 11 ± 1 kcal/mol

C/[CH:1]=[C:2](/P)O/[C:3](C)=[CH:4]/N>>C[C@@H:1]1[C@:2]2(P)O[C@:3]2(C)[C@@H:4]1N
formed C1–C4, C2–C3
barrier 58 ± 1 kcal/mol, ΔE 6 ± 1 kcal/mol

C/[CH:1]=C(/P)[O:2]/[C:3](=C/N)[CH3:4]>>C[CH2:1]C(P)=[O:2].NC=[C:3]=[CH2:4]
broken O2–C3, C4–H5; formed C1–H5
barrier 59 ± 1 kcal/mol, ΔE 20 ± 1 kcal/mol

C/[CH:1]=C(/P)[O:2]/[C:3](C)=[CH:4]/N>>C[C:3]#[C:4]N.C[CH2:1]C(P)=[O:2]
broken O2–C3, C4–H5; formed C1–H5
barrier 59 ± 1 kcal/mol, ΔE 20 ± 1 kcal/mol

C/C=[C:1](/[PH2:2])[O:3]/C(C)=C/N>>C/C(=C\N)[OH:3].CC=[C:1]=[PH:2]
broken C1–O3, P2–H4; formed O3–H4
barrier 60 ± 1 kcal/mol, ΔE 23 ± 1 kcal/mol


C=[C:1]=C=[C:2]1[C@@H](N(C)C)[C@@H:3]1[CH3:4]>>C=[CH:1]C#[C:2]C(N(C)C)[CH:3]=[CH2:4]
broken C2–C3, C4–H5; formed C1–H5
barrier 39 ± 1 kcal/mol, ΔE -20 ± 1 kcal/mol

C=C=C=[C:1]1[C@@H](N(C)C)[C@@H:2]1[CH3:3]>>C=C=C=[CH:1]C(N(C)C)[CH:2]=[CH2:3]
broken C1–C2, C3–H4; formed C1–H4
barrier 65 ± 1 kcal/mol, ΔE -11 ± 1 kcal/mol

C=C=C=[C:1]1[C@@H:2](C)[C@@H:3]1N(C)C>>C=C=C=[CH:1]/[C:2](C)=[CH:3]\N(C)C
broken C1–C3, C2–H4; formed C1–H4
barrier 68 ± 1 kcal/mol, ΔE -22 ± 1 kcal/mol

CN(C)[C@@H:4]1C(=C=C=[CH2:1])[C@H:2]1[CH3:3]>>CN(C)/[CH:4]=C(/C#C[CH3:1])[CH:2]=[CH2:3]
broken C2–C4, C3–H5; formed C1–H5
barrier 73 ± 1 kcal/mol, ΔE -30 ± 1 kcal/mol


C1OC(=[CH2:1])[NH:2][SiH2]1>>C1OC([CH3:1])=[N:2][SiH2]1
broken N2–H3; formed C1–H3
barrier 58 ± 1 kcal/mol, ΔE -13 ± 1 kcal/mol

C1OC(=[CH2:1])N[SiH2:2]1>>C1OC([CH3:1])=[NH+][SiH-:2]1
broken Si2–H3; formed C1–H3
barrier 66 ± 1 kcal/mol, ΔE 13 ± 1 kcal/mol

C=[C:1]1[NH:2][SiH2:3]C[O:4]1>>C1[SiH2:3][O:4]1.C=[C:1]=[NH:2]
broken C1–O4, N2–Si3; formed Si3–O4
barrier 67 ± 1 kcal/mol, ΔE 50 ± 1 kcal/mol

C=[C:1]1[NH:2][SiH2]C[O:3]1>>C=[C:1]=[N:2][SiH2]C[OH:3]
broken C1–O3, N2–H4; formed O3–H4
barrier 73 ± 1 kcal/mol, ΔE 16 ± 1 kcal/mol


C/[O+]=[C:1](/COC(F)(F)F)O[BH3-:2]>>CO[CH:1](COC(F)(F)F)O[BH2:2]
broken B2–H3; formed C1–H3
barrier 14 ± 1 kcal/mol, ΔE -25 ± 1 kcal/mol

C/[O+]=[C:1](/CO[C:2](F)(F)[F:3])O[BH3-:4]>>CO[C:1](CO[CH:2](F)F)(O[BH2:4])[F:3]
broken C2–F3, B4–H5; formed C1–F3, C2–H5
barrier 73 ± 1 kcal/mol, ΔE -24 ± 1 kcal/mol


C/[N:4]=C(\C(N)=O)[O:3][CH2:2][CH3:1]>>C[NH:4]C(C(N)=O)=[O:3].[CH2:1]=[CH2:2]
broken C1–H5, C2–O3; formed N4–H5
barrier 46 ± 1 kcal/mol, ΔE -2 ± 1 kcal/mol

CCO/C(=N/C)C([NH2:1])=[O:2]>>CCO/C(=N/C)C(=[NH:1])[OH:2]
broken N1–H3; formed O2–H3
barrier 48 ± 1 kcal/mol, ΔE 14 ± 1 kcal/mol

C/N=C(\C(N)=O)[O:3][CH2:2][CH3:1]>>C/N=C(\C(N)=O)[OH:3].[CH2:1]=[CH2:2]
broken C1–H4, C2–O3; formed O3–H4
barrier 69 ± 1 kcal/mol, ΔE 18 ± 1 kcal/mol

CCO/[C:1](=N/[CH3:2])[C:3](N)=[O:4]>>CCO[C@@:1]1(N=[CH2:2])[C@@H:3](N)[O:4]1
broken C2–H5; formed C1–O4, C3–H5
barrier 78 ± 1 kcal/mol, ΔE 40 ± 1 kcal/mol


CC1=[C:1]2C(=N[CH:2]2C)CN1>>CC1=[C:1]=C(/N=[CH:2]/C)CN1
broken C1–C2
barrier 33 ± 1 kcal/mol, ΔE 12 ± 1 kcal/mol

CC1=[C:1]2[C:2](=[N:3][CH:4]2C)CN1>>CC(NC[C:2]#[N:3])=[C:1]=[CH:4]C
broken C1–C2, N3–C4
barrier 63 ± 1 kcal/mol, ΔE -14 ± 1 kcal/mol

CC1=C2C(=[N:1][CH:2]2[CH3:3])CN1>>CC1=C([CH:2]=[CH2:3])C(=[NH:1])CN1
broken N1–C2, C3–H4; formed N1–H4
barrier 68 ± 1 kcal/mol, ΔE -37 ± 1 kcal/mol

C[C:1]1=C2C(=N[CH:2]2C)CN1>>C[CH:1]1NCC2=C1[C:2](C)=N2
broken C2–H3; formed C1–H3
barrier 78 ± 1 kcal/mol, ΔE 31 ± 1 kcal/mol

CC1=C2C(=[N:1]C2C)C[NH:2]1>>CC1=[N:2]CC2=C1C(C)[NH:1]2
broken N2–H3; formed N1–H3
barrier 90 ± 1 kcal/mol, ΔE -3 ± 1 kcal/mol


CC1=C[CH2:1][N:2]1C(Br)=C=C=C=O>>C/C(C=[CH2:1])=[N:2]\C(Br)=C=C=C=O
broken C1–N2
barrier 25 ± 1 kcal/mol, ΔE -18 ± 1 kcal/mol


CC(S)/[CH:3]=C/[OH:4].SNC[CH2:1][Cl:2]>>C[C@H](S)[C@H:3](C=[O:4])[CH2:1]CNS.[ClH:2]
broken C1–Cl2, O4–H5; formed C1–C3, Cl2–H5
barrier 58 ± 1 kcal/mol, ΔE -13 ± 1 kcal/mol

CC(S)/[CH:3]=C/[OH:4].SNC[CH2:1][Cl:2]>>C[C@H](S)[C@@H:3](C=[O:4])[CH2:1]CNS.[ClH:2]
broken C1–Cl2, O4–H5; formed C1–C3, Cl2–H5
barrier 61 ± 1 kcal/mol, ΔE -13 ± 1 kcal/mol

CC(S)/[CH:2]=[CH:3]/O.SN[CH2:1]CCl>>C[C@H](S)[CH2:2][C@H:3](O)[C@@H:1](CCl)NS
broken C1–H4; formed C1–C3, H4–C2
barrier 85 ± 1 kcal/mol, ΔE -25 ± 1 kcal/mol


C/C(C#[C:1]C)=[C:2](\C)[CH:3]=[S:4]>>CC1=C=[C:1](C)[C@H:3]2[C@:2]1(C)[S:4]2
formed C1–C3, C2–S4
barrier 44 ± 2 kcal/mol, ΔE 35 ± 2 kcal/mol

C/C(C#[C:1]C)=C(\C)[CH:2]=S>>CC(=C=[CH:1]C)C(C)=[C:2]=S
broken C2–H3; formed C1–H3
barrier 50 ± 1 kcal/mol, ΔE 7 ± 1 kcal/mol


O/C=[C:1]1\C=C[C:2]1(O)CNO>>OC=[C:1]=C/C=[C:2](/O)CNO
broken C1–C2
barrier 39 ± 1 kcal/mol, ΔE 1 ± 1 kcal/mol

O/C=C1/C(O)(CN[OH:3])[CH:2]=[CH:1]1>>O/C=C1/[C@]2(O)CN[O:3][C@@H:2]2[CH2:1]1
broken O3–H4; formed C1–H4, C2–O3
barrier 55 ± 1 kcal/mol, ΔE -15 ± 1 kcal/mol

O/C=C1\C=CC1(O)[CH2:1][NH:2][OH:3]>>O/C=C1\C=CC1(O)[CH:1]=[NH:2].[OH2:3]
broken C1–H4, N2–O3; formed O3–H4
barrier 62 ± 1 kcal/mol, ΔE -28 ± 1 kcal/mol

O/C=C1\C=[CH:1][C:2]1(CNO)[OH:3]>>O/C=C(\C=[CH2:1])[C:2](CNO)=[O:3]
broken C1–C2, O3–H4; formed C1–H4
barrier 74 ± 1 kcal/mol, ΔE -22 ± 1 kcal/mol


C[C@@H]1C[C@:2]1([O:1][C@@H](C)Cl)[SH:3]>>CC(Cl)[OH:1].CC1C[C:2]1=[S:3]
broken O1–C2, S3–H4; formed O1–H4
barrier 50 ± 1 kcal/mol, ΔE 24 ± 1 kcal/mol

C[C@@H](Cl)O[C@@:1]1([SH:2])[C@H](C)[CH2:3]1>>CC(Cl)O[C:1](C(C)[CH3:3])=[S:2]
broken C1–C3, S2–H4; formed C3–H4
barrier 56 ± 1 kcal/mol, ΔE -22 ± 1 kcal/mol

C[C@@H](Cl)O[C@:1]1([SH:2])C[C@H:3]1C>>CC(Cl)O[C:1](C[CH2:3]C)=[S:2]
broken C1–C3, S2–H4; formed C3–H4
barrier 61 ± 1 kcal/mol, ΔE -20 ± 1 kcal/mol


CCC(=[O:1])[CH2:2][SiH3]>>CC/C([OH:1])=[CH:2]/[SiH3]
broken C2–H3; formed O1–H3
barrier 61 ± 1 kcal/mol, ΔE 9 ± 1 kcal/mol

CC[C:1](=O)[CH2:2][SiH3:3]>>CC[CH:1]=O.[CH2:2]=[SiH2:3]
broken C1–C2, Si3–H4; formed C1–H4
barrier 73 ± 1 kcal/mol, ΔE 50 ± 1 kcal/mol

C[CH2:1]C(C[SiH3])=[O:2]>>C/[CH:1]=C(/C[SiH3])[OH:2]
broken C1–H3; formed O2–H3
barrier 73 ± 1 kcal/mol, ΔE 12 ± 1 kcal/mol

C[CH2:1][C:2](=O)[CH2:3][SiH3]>>C[CH:1]=[C:2]=O.[SiH3][CH3:3]
broken C1–H4, C2–C3; formed C3–H4
barrier 86 ± 1 kcal/mol, ΔE 29 ± 1 kcal/mol

C[CH2:1][C:2](=O)[CH2:3][SiH3]>>C[CH3:1].O=[C:2]=[CH:3][SiH3]
broken C1–C2, C3–H4; formed C1–H4
barrier 88 ± 1 kcal/mol, ΔE 21 ± 1 kcal/mol

O=[C:3](C[SiH3])[CH2:2][CH3:1]>>O=[CH:3]C[SiH3].[CH2:1]=[CH2:2]
broken C1–H4, C2–C3; formed C3–H4
barrier 89 ± 1 kcal/mol, ΔE 33 ± 1 kcal/mol